Calculated barriers (electronic energies, gas phase; relative to separate molecules; from a machine-learned potential)

product, barrier (kcal/mol)

# C=CC1=CC(=O)N=N1.N#CPCl
C=CC1=CC(=O)N=[NH+]1.[N-]=C=PCl	15.7 ± 2.2  (hydrogen transfer between molecules)
C=CC1=NN2C(=O)C1N=C2PCl	26.0 ± 0.8  ([4+2] cycloaddition)
[O-]C1=CC2=CCN=C(PCl)[N+]2=N1	35.8 ± 1.0  ([4+2] cycloaddition)